Computed reactions, easiest found (gas phase, electronic energies; products apart; from a machine-learned potential, ±0.6 kcal/mol)

Reactions of OC=C=C=N/C=C\Cl

| product | reaction energy (kcal/mol) | barrier (kcal/mol) | kind |
|---|---|---|---|
| O=CC=C=N/C=C\Cl | -20 | 39 | [1,3] hydrogen shift |
| O=CC#CN/C=C\Cl | -7 | 40 | [1,5] hydrogen shift |
| O/C=C1\[C]N=CC1Cl | 17 | 55 | ring closure (ring of 5) |
| O[C@H]1C#CN=C[C@@H]1Cl | 33 | 57 | ring closure (ring of 6) |
| OC#C[C]/N=C\CCl | 32 | 72 | [1,6] hydrogen shift |

Reactions of C#CNO/C=N/O

| product | reaction energy (kcal/mol) | barrier (kcal/mol) | kind |
|---|---|---|---|
| N=C=CN(O)C=O | -62 | 14 | [3,3] sigmatropic shift |

Reactions of O=NOc1ncccc1C(=O)O

| product | reaction energy (kcal/mol) | barrier (kcal/mol) | kind |
|---|---|---|---|
| O=Nn1cccc(C(=O)O)c1=O | -2 | 12 | shift of a group |
| O=NC1(C(=O)O)C=CC=NC1=O | 18 | 22 | [1,3] shift of a group |
| O=NOC(=O)c1cccnc1O | -3 | 25 |  |
| O=C=O.O=NOc1ccccn1 | -7 | 70 | loss of carbon dioxide |

Reactions of N#CC(CCN)N=N

| product | reaction energy (kcal/mol) | barrier (kcal/mol) | kind |
|---|---|---|---|
| N#N.N=C=CCCN | -31 | 14 | loss of nitrogen |
| C=CN.N#C/C=N/N | 14 | 52 |  |
| N#CC1CCNN1N | 8 | 81 |  |